Easiest reactions found, calculated (gas phase, no zero-point energy; products apart; closed-shell steps only; machine-learned potential)

Reactions of CB(C)CCCl
* C=C.CB(C)Cl, activation energy 21.6 ± 0.4 kcal/mol; ΔE = -2.8 ± 0.4 kcal/mol  (loss of ethylene)
* C=CCl.CBC, activation energy 40.9 ± 0.4 kcal/mol; ΔE = 35.9 ± 0.4 kcal/mol
* C=CB(C)C.Cl, activation energy 53.7 ± 0.4 kcal/mol; ΔE = 17.9 ± 0.4 kcal/mol  (loss of hydrogen chloride)
Reactions of CC/C(C=O)=C(\Br)OCN
* CC/C(=C/OCN)C(=O)Br, activation energy 20.8 ± 0.7 kcal/mol; ΔE = -4.5 ± 0.7 kcal/mol  ([1,5] shift of a group)
* C=N.CC/C(C=O)=C(/O)Br, activation energy 31.3 ± 0.7 kcal/mol; ΔE = 11.1 ± 0.7 kcal/mol
* CC/C(=C/O)C(Br)OC=N, activation energy 63.0 ± 0.7 kcal/mol; ΔE = 0.6 ± 0.7 kcal/mol
* CC/C(=C\[O-])C(Br)OC=[NH2+], activation energy 66.6 ± 0.7 kcal/mol; ΔE = 56.4 ± 2.1 kcal/mol  ([1,3] hydrogen shift)
* CC/C(C=O)=C/Br.NC=O, activation energy 66.9 ± 0.7 kcal/mol; ΔE = -5.0 ± 0.7 kcal/mol
Reactions of FC/C=C1/CCN1
* C=CC1=NCC1.F, activation energy 28.0 ± 0.5 kcal/mol; ΔE = 6.0 ± 0.5 kcal/mol  (loss of hydrogen fluoride)
* C=CC(=C)N=C.F, activation energy 51.7 ± 2.1 kcal/mol; ΔE = 5.0 ± 0.5 kcal/mol  (loss of hydrogen fluoride)
* N=C1CCC1CF, activation energy 54.5 ± 2.1 kcal/mol; ΔE = -8.9 ± 0.5 kcal/mol  ([1,3] shift of a group)
Reactions of C=CP(CO)C(C)C
* C/C=P/C(C)C.C=O, activation energy 38.8 ± 0.6 kcal/mol; ΔE = 18.7 ± 0.6 kcal/mol  (loss of formaldehyde)
* C=CPC(C)C.C=O, activation energy 50.9 ± 0.6 kcal/mol; ΔE = 21.0 ± 0.6 kcal/mol  (loss of formaldehyde)
* C/C=P/CO.C=CC, activation energy 54.8 ± 0.6 kcal/mol; ΔE = 26.4 ± 0.6 kcal/mol  (loss of propene)
* CC(C)P1COC1C, activation energy 66.8 ± 0.6 kcal/mol; ΔE = 3.1 ± 0.6 kcal/mol
* CC1CCCP1CO, activation energy 98.1 ± 0.6 kcal/mol; ΔE = -18.8 ± 0.6 kcal/mol
* C[C@H]1C[C@@H](C)P1CO, activation energy 99.4 ± 0.6 kcal/mol; ΔE = -3.2 ± 0.6 kcal/mol
Reactions of C[C@@]1(O)[C@H]2C=N[C@H]21
* CC1(O)C=CN=C1, activation energy 27.5 ± 2.1 kcal/mol; ΔE = -41.9 ± 0.5 kcal/mol  (ring opening)
* C=C(O)C1C=CN1, activation energy 40.9 ± 0.5 kcal/mol; ΔE = -15.5 ± 0.5 kcal/mol
* C=C(O)C1C=NC1, activation energy 47.6 ± 0.5 kcal/mol; ΔE = -20.1 ± 0.5 kcal/mol
* CC(=O)C1CC=N1, activation energy 50.8 ± 0.5 kcal/mol; ΔE = -33.2 ± 0.5 kcal/mol
* CC(=O)C1C=NC1, activation energy 54.1 ± 0.5 kcal/mol; ΔE = -31.1 ± 0.5 kcal/mol
* C/C(O)=C1/C=CN1, activation energy 56.5 ± 0.7 kcal/mol; ΔE = -13.0 ± 0.5 kcal/mol
Reactions of [BH3-][OH+]CCO
* BOCCO.[H][H], activation energy 27.3 ± 0.4 kcal/mol; ΔE = -12.0 ± 0.3 kcal/mol  (loss of hydrogen)
* BO.CCO, activation energy 63.0 ± 0.4 kcal/mol; ΔE = -34.3 ± 0.3 kcal/mol  (loss of ethanol)
* [BH3-][OH+]CC=O.[H][H], activation energy 75.4 ± 0.4 kcal/mol; ΔE = 27.0 ± 0.3 kcal/mol  (loss of hydrogen)
Reactions of C[C@H](N)C[C@@H](Cl)C=O
* C[C@H]1C[C@@H](Cl)[C@@H](O)N1, activation energy 32.1 ± 0.6 kcal/mol; ΔE = -7.5 ± 0.6 kcal/mol
* CC(=N)CC(Cl)CO, activation energy 44.2 ± 0.6 kcal/mol; ΔE = 0.3 ± 0.6 kcal/mol
* C[C@H]1C[C@@H](Cl)[C@H](O)N1, activation energy 54.5 ± 0.6 kcal/mol; ΔE = -8.3 ± 0.6 kcal/mol
* C/C=C\C(Cl)C=O.N, activation energy 66.6 ± 0.6 kcal/mol; ΔE = 18.4 ± 0.6 kcal/mol  (loss of ammonia)
* C=CCC(Cl)C=O.N, activation energy 73.4 ± 0.6 kcal/mol; ΔE = 18.8 ± 0.6 kcal/mol  (loss of ammonia)
* CC(N)C/C(Cl)=C\O, activation energy 74.0 ± 0.6 kcal/mol; ΔE = 9.0 ± 0.6 kcal/mol  ([1,3] hydrogen shift)
* N[C@H]1C[C@@H](O)[C@H](Cl)C1, activation energy 80.6 ± 0.6 kcal/mol; ΔE = -9.8 ± 0.6 kcal/mol
* C=O.CC(N)/C=C/Cl, activation energy 84.4 ± 0.6 kcal/mol; ΔE = 32.3 ± 0.6 kcal/mol  (loss of formaldehyde)
Reactions of COP(=O)(Cc1ccc(F)cc1)OC
* COP(O)(=Cc1ccc(F)cc1)OC, activation energy 66.0 ± 1.0 kcal/mol; ΔE = 39.8 ± 1.0 kcal/mol  ([1,3] hydrogen shift)